Calculated reaction energies (electronic energies, gas phase; reactants and products apart; closed-shell steps only; ±0.7 kcal/mol)

{"reactant": "C1CC2=C(O1)PCS2", "reactions_kcal_mol": [{"product": "C1C[C@@]23SCP2[C@H]3O1", "reaction_energy": 13}, {"product": "O=C1PCSC12CC2", "reaction_energy": 1, "type": "[1,3] shift of a group"}, {"product": "C/P=C1/OCCC1=S", "reaction_energy": 8}]}


{"reactant": "C#CCC(C)O.FC1=CCCC1", "reactions_kcal_mol": [{"product": "C[C@@H](O)C=C=C[C@@H]1CCC[C@H]1F", "reaction_energy": -24, "type": "addition"}, {"product": "C=C(C[C@@H](C)O)[C@@H]1CCC=C1F", "reaction_energy": -36, "type": "addition"}, {"product": "C=C(C[C@@H](C)O)[C@]1(F)C=CCC1", "reaction_energy": -38, "type": "addition"}]}


{"reactant": "C[C@@H]1CN[C@@H](O)OC1=O", "reactions_kcal_mol": [{"product": "CC(CNC=O)C(=O)O", "reaction_energy": -17}, {"product": "CC(CN)C(=O)OC=O", "reaction_energy": 2}, {"product": "CC1CN=COC1=O.O", "reaction_energy": 9, "type": "loss of water"}, {"product": "CC(C=O)CNC(=O)O", "reaction_energy": -9}]}


{"reactant": "C/C=C1\\OCCSC1(C)O", "reactions_kcal_mol": [{"product": "C/C=C(\\OCCS)C(C)=O", "reaction_energy": 6}, {"product": "C=CSC(C)(O)C(=O)CC", "reaction_energy": -3}, {"product": "C=C/C(OCCS)=C(\\C)O", "reaction_energy": 17}, {"product": "C[C@@H]1CCS[C@](C)(O)C1=O", "reaction_energy": -24, "type": "[1,3] shift of a group"}, {"product": "C=C1SCCO/C1=C\\C.O", "reaction_energy": 14, "type": "loss of water"}, {"product": "C=CO/C(=C\\C)C(C)(O)S", "reaction_energy": 18}]}


{"reactant": "C[C@@H](F)[Si@H]1CN(O)COC1=O", "reactions_kcal_mol": [{"product": "C[C@@H](F)[Si@H]1CN(O)CO1.[C-]#[O+]", "reaction_energy": -17, "type": "loss of carbon monoxide"}, {"product": "C=NCOC(=O)[Si@H](O)[C@@H](C)F", "reaction_energy": -56}, {"product": "C[C@@H](F)[Si@H]1C=NCOC1=O.O", "reaction_energy": -19, "type": "loss of water"}]}


{"reactant": "C/C=C(/C(Cl)=C\\O)C(C)(F)F", "reactions_kcal_mol": [{"product": "CC/C(=C(/Cl)C=O)C(C)(F)F", "reaction_energy": -5, "type": "[1,5] hydrogen shift"}, {"product": "C[C@@H]1C(C(C)(F)F)=C(Cl)[C@@H]1O", "reaction_energy": 5, "type": "ring closure (ring of 4)"}, {"product": "CC/C(=C(\\Cl)C=O)C(C)(F)F", "reaction_energy": -6, "type": "[1,5] hydrogen shift"}, {"product": "C/C=C(/C(Cl)C=O)C(C)(F)F", "reaction_energy": -5, "type": "[1,3] hydrogen shift"}, {"product": "C=C(F)C(=C\\C)/C(Cl)=C\\O.F", "reaction_energy": 23, "type": "loss of hydrogen fluoride"}, {"product": "C/C=C(/C#CO)C(C)(F)F.Cl", "reaction_energy": 38, "type": "loss of hydrogen chloride"}]}


{"reactant": "CO/C(F)=C\\O.NC(O)=C=CO", "reactions_kcal_mol": [{"product": "COC(F)C=O.[NH3+]C(O)=C=C[O-]", "reaction_energy": 21}, {"product": "COC(F)(CO)OC(N)=C=CO", "reaction_energy": -27, "type": "addition"}, {"product": "C/C(=C/O)C(=N)O.O/C=C(\\O)F", "reaction_energy": -39}]}


{"reactant": "C/C=C(/C)CCOC", "reactions_kcal_mol": [{"product": "C=C/C(C)=C\\C.CO", "reaction_energy": 13, "type": "loss of methanol"}, {"product": "C=CC(=C)C.COC", "reaction_energy": 23}, {"product": "C.C/C=C(/C)CC=O", "reaction_energy": -2, "type": "loss of methane"}]}


{"reactant": "OC(O)=C1B[SiH2]C1", "reactions_kcal_mol": [{"product": "O=C(O)C1B[SiH2]C1", "reaction_energy": -7, "type": "[1,3] hydrogen shift"}, {"product": "O.O=C=C1B[SiH2]C1", "reaction_energy": 10, "type": "loss of water"}]}


{"reactant": "ClC1=NCOC1Cl", "reactions_kcal_mol": [{"product": "Cl.Clc1cocn1", "reaction_energy": 2, "type": "loss of hydrogen chloride"}, {"product": "C=NC(Cl)C(=O)Cl", "reaction_energy": 6}, {"product": "ClC1=COC(Cl)N1", "reaction_energy": 8}, {"product": "C=O.N#CC(Cl)Cl", "reaction_energy": 27, "type": "loss of formaldehyde"}]}


{"reactant": "COCN(C)P.N=C1SCC1=O", "reactions_kcal_mol": [{"product": "CN(P)COCOC1=C(N)SC1", "reaction_energy": 1, "type": "addition"}]}


{"reactant": "C1[SH+][BH-]2CC12.CCOC(=N)F", "reactions_kcal_mol": [{"product": "CCOBC(CS)CC(=N)F", "reaction_energy": -69}]}